Computed reactions and their energies (electronic energies, gas phase; products apart; ±0.6 kcal/mol)

Start: CN1CC1ON=C=O

| product | reaction energy (kcal/mol) | kind |
|---|---|---|
| C=NC.O=C=NC=O | -56.7 |  |
| N=C=O.[CH]N(C)C=O | -26.8 | loss of isocyanic acid |
| C=NCCON=C=O | -12.1 |  |